Computed activation energies (gas phase, electronic energies; closed-shell steps only; from a machine-learned potential)

c1ccc(CC[C:2](C[OH:1])=[O:3])cc1 → c1ccc(CC[C:2]2([OH:3])C[O:1]2)cc1 (rearrangement): broken O1–H4; formed O1–C2, O3–H4; barrier 57.2 ± 0.5 kcal/mol

OCC(=[O:1])[CH2:2]Cc1ccccc1 → OC/C([OH:1])=[CH:2]\Cc1ccccc1 ([1,3] hydrogen shift): broken C2–H3; formed O1–H3; barrier 71.5 ± 0.5 kcal/mol

OCC(=[O:1])[CH2:2]C[c:3]1cccc[cH:4]1 → OCC1=[CH:2]C[C:3]2(C=CC=C[CH2:4]2)[O:1]1 (rearrangement): broken C2–H5; formed O1–C3, C4–H5; barrier 77.6 ± 2.1 kcal/mol

O=[C:3](CCc1ccccc1)[CH2:1][OH:2] → O=[CH:3]CCc1ccccc1.[CH2:1]=[O:2] (loss of formaldehyde): broken C1–C3, O2–H4; formed C3–H4; barrier 107.7 ± 0.5 kcal/mol